Loss of formaldehyde, calculated (gas phase, electronic energies; products apart; closed-shell steps only; machine-learned potential)

(reaction energy; kcal/mol)
C=C(C#N)[C@H]1CC[C@@H](C=O)C1 → C=C(C#N)C1C=CCC1.C=O: 29.7 ± 0.8
CC/N=C(\F)N(CC)CO → C=O.CC/N=C(\F)NCC: 19.9 ± 0.7
CCC#CCC(N)CO → C=O.CCC#CCCN: 22.5 ± 0.6
OCPC(F)F → C=O.FC(F)P: 20.1 ± 0.4
CC(O)N(CO)CC#N → C=O.CC(O)NCC#N: 18.3 ± 0.6
C1OC2(CN2)CS1 → C1NC12CS2.C=O: 36.0 ± 0.5
CC(N)(CO)CC=S → C=O.CC(N)CC=S: 23.0 ± 0.6
CC(Br)NOCO → C=O.CC(Br)NO: 18.5 ± 0.5
CC#CC(C)(F)SCO → C=O.CC#CC(C)(F)S: 20.3 ± 0.6
CN/C=N/C(C)OC → C/C=N/CNC.C=O: 24.9 ± 0.6
N=C[SiH]1COCO1 → C=O.OC[SiH]1C=N1: 63.4 ± 0.5
C#CC(CO)OC → C=C=CCO.C=O: 10.2 ± 0.3